Computed barriers and reaction energies (gas phase, electronic energies; reactants and products apart; closed-shell steps only; machine-learned potential)

N#CCC[C:1]#[N+:2][BH3-:3]>>N#CCC[C:1]1=[NH+:2][BH2-:3]1
broken B3–H4; formed C1–B3, N2–H4
reaction energy +7.8 ± 0.5 kcal/mol, activation energy 48.4 ± 0.5 kcal/mol

C(C[C:2]#[N:3])[C:1]#[N+][BH3-:4]>>C1C[C:2](=[NH:3])/[C:1]1=N\[BH2:4]
broken B4–H5; formed C1–C2, N3–H5
reaction energy -3.1 ± 0.5 kcal/mol, activation energy 48.7 ± 0.5 kcal/mol

[BH3-][N+]#CC[CH2:1]C#[N:2]>>[BH3-][N+]#CC[CH:1]=C=[NH:2]
broken C1–H3; formed N2–H3
reaction energy +24.5 ± 0.5 kcal/mol, activation energy 92.7 ± 0.5 kcal/mol

C/C=C/C(=C/[NH2:1])[CH2:2][Cl:3]>>C/C=C/C(C=[NH:1])=[CH2:2].[ClH:3]
broken N1–H4, C2–Cl3; formed Cl3–H4
reaction energy +17.5 ± 0.6 kcal/mol, activation energy 20.5 ± 0.6 kcal/mol

C/[CH:1]=C/C(CCl)=[CH:2]/N>>C[C@H:1]1C=C(CCl)[C@@H:2]1N
formed C1–C2
reaction energy +14.8 ± 0.6 kcal/mol, activation energy 38.3 ± 0.6 kcal/mol

C/[CH:1]=[CH:2]/C(=[CH:3]/N)[CH2:4][Cl:5]>>C[C@@H:1]([C@H:2]1C(=[CH2:4])[C@H:3]1N)[Cl:5]
broken C4–Cl5; formed C1–Cl5, C2–C3
reaction energy +25.5 ± 0.6 kcal/mol, activation energy 51.5 ± 2.1 kcal/mol

C/C=C/[C:1](=C/[NH2:2])CCl>>C/C=C/[CH:1](C=[NH:2])CCl
broken N2–H3; formed C1–H3
reaction energy +6.1 ± 0.6 kcal/mol, activation energy 71.1 ± 0.6 kcal/mol

N/[CH:2]=C(/C=C/[CH3:1])CCl>>N[CH2:2]/C(=C\C=[CH2:1])CCl
broken C1–H3; formed C2–H3
reaction energy +7.9 ± 0.6 kcal/mol, activation energy 75.0 ± 0.6 kcal/mol

C[C@@H]([Si@H](C)[C@@H](PCl)[OH:2])[Si@@H:1](C)F>>C[C@H]1[Si@H](C)[C@@H](PCl)[O:2][Si@:1]1(C)F.[H:3][H:4]
broken Si1–H3, O2–H4; formed Si1–O2, H3–H4
reaction energy -15.0 ± 0.8 kcal/mol, activation energy 40.9 ± 0.8 kcal/mol

C[C@H]([Si@@H](C)F)[Si@H](C)[C@H:1]([OH:2])[PH:3]Cl>>C[C@H]([Si@@H](C)F)[Si@H](C)/[CH:1]=[P:3]\Cl.[OH2:2]
broken C1–O2, P3–H4; formed O2–H4
reaction energy +1.6 ± 0.8 kcal/mol, activation energy 50.3 ± 0.8 kcal/mol

C[C@H]([Si@@H](C)F)[Si@H](C)[C@H:1]([OH:2])[PH:3]Cl>>C[C@H]([Si@@H](C)F)[Si@H](C)/[CH:1]=[P:3]/Cl.[OH2:2]
broken C1–O2, P3–H4; formed O2–H4
reaction energy +1.0 ± 0.8 kcal/mol, activation energy 50.4 ± 0.8 kcal/mol

C[C@H]([Si@@H](C)F)[Si@H](C)[C@H:1](O)[PH:2][Cl:3]>>C[C@H]([Si@@H](C)F)[Si@H](C)[C:1](O)=[PH:2].[ClH:3]
broken C1–H4, P2–Cl3; formed Cl3–H4
reaction energy +27.4 ± 0.8 kcal/mol, activation energy 61.5 ± 0.8 kcal/mol

C[C@H:1]([Si@@H:2](C)F)[Si@H:3](C)[C@H](O)PCl>>C/[CH:1]=[Si:2](\C)F.C[SiH2:3]C(O)PCl
broken C1–Si3, Si2–H4; formed Si3–H4
reaction energy +59.7 ± 0.8 kcal/mol, activation energy 67.5 ± 0.8 kcal/mol

C[C@H]([Si@@H](C)F)[Si@H](C)[C@H:1]([OH:2])[PH:3]Cl>>C[C@H]([Si@@H](C)F)[Si@H](C)[CH:1]=[O:2].Cl[PH2:3]
broken C1–P3, O2–H4; formed P3–H4
reaction energy +25.6 ± 0.8 kcal/mol, activation energy 90.8 ± 0.8 kcal/mol

C=C[C@@H:1]([Cl:2])[CH2:3][C@H](C)NN>>C=C/[CH:1]=[CH:3]/C(C)NN.[ClH:2]
broken C1–Cl2, C3–H4; formed Cl2–H4
reaction energy +12.4 ± 0.6 kcal/mol, activation energy 49.2 ± 0.6 kcal/mol

C=[CH:1][C@H:2](C[C@H](C)NN)[Cl:3]>>C=[C:1]=[CH:2]CC(C)NN.[ClH:3]
broken C1–H4, C2–Cl3; formed Cl3–H4
reaction energy +27.2 ± 0.6 kcal/mol, activation energy 66.5 ± 0.6 kcal/mol

NC(O)C(=[CH2:1])[NH2:2].OCPC[CH:4]=[NH:3]>>N[C@@H](O)C([CH2:1][C@@H:4](CPCO)[NH2:3])=[NH:2]
broken N2–H5; formed C1–C4, H5–N3
reaction energy -24.4 ± 0.8 kcal/mol, activation energy 25.7 ± 0.8 kcal/mol

NC(O)[C:2](N)=[CH2:1].OCP[CH2:4]C=[NH:3]>>N[C@@H](O)[C@:2](N)([CH3:1])[NH:3]/C=[CH:4]\PCO
broken C4–H5; formed C1–H5, C2–N3
reaction energy -24.3 ± 0.8 kcal/mol, activation energy 32.8 ± 0.8 kcal/mol

C[PH:1][C:2](C)(CO)[OH:3]>>C/[P:1]=[C:2](\C)CO.[OH2:3]
broken P1–H4, C2–O3; formed O3–H4
reaction energy +12.4 ± 0.5 kcal/mol, activation energy 54.4 ± 0.5 kcal/mol

C[PH:1][C:2](C)(CO)[OH:3]>>C[PH:1](=[C:2](C)CO)[OH:3]
broken C2–O3; formed P1–O3
reaction energy +6.6 ± 0.5 kcal/mol, activation energy 67.2 ± 0.6 kcal/mol

CC(O)([PH:1]C)[CH2:2][OH:3]>>CC1(O)[P:1](C)[CH2:2]1.[OH2:3]
broken P1–H4, C2–O3; formed P1–C2, O3–H4
reaction energy +10.2 ± 0.5 kcal/mol, activation energy 73.0 ± 0.5 kcal/mol

CP[C:1](CO)([CH3:2])[OH:3]>>CP[C:1](CO)=[CH2:2].[OH2:3]
broken C1–O3, C2–H4; formed O3–H4
reaction energy +15.2 ± 0.5 kcal/mol, activation energy 73.4 ± 0.5 kcal/mol

C[PH:1][C:2](C)(O)[CH2:3][OH:4]>>C[CH:2](O)[CH:3]=[O:4].C[PH2:1]
broken P1–C2, C3–H5, O4–H6; formed P1–H6, C2–H5
reaction energy +14.9 ± 0.5 kcal/mol, activation energy 77.4 ± 0.5 kcal/mol

CP[C:1](CO)([CH3:2])[OH:3]>>CP[C:1](CO)=[O:3].[CH4:2]
broken C1–C2, O3–H4; formed C2–H4
reaction energy +7.8 ± 0.5 kcal/mol, activation energy 87.5 ± 0.5 kcal/mol

CCC(C)C(C#C[NH2:2])=[CH2:1]>>CCC(C)C(=C=C=[NH:2])[CH3:1]
broken N2–H3; formed C1–H3
reaction energy -0.2 ± 0.7 kcal/mol, activation energy 65.2 ± 0.6 kcal/mol

C=C(C(C)C[CH3:3])[C:1]#[C:2]N>>C=C1C(C)C[CH2:3]/[C:1]1=[CH:2]/N
broken C3–H4; formed C1–C3, C2–H4
reaction energy -33.8 ± 0.6 kcal/mol, activation energy 68.6 ± 2.1 kcal/mol

C=C(C(C)CC)[C:1]#C[NH2:2]>>C=C(C(C)CC)[CH:1]=C=[NH:2]
broken N2–H3; formed C1–H3
reaction energy -12.1 ± 0.6 kcal/mol, activation energy 72.6 ± 0.6 kcal/mol

CNC(C[NH:3]C)[C:2](C)=[CH2:1]>>CNC1C[N:3](C)[C:2]1(C)[CH3:1]
broken N3–H4; formed C1–H4, C2–N3
reaction energy +1.2 ± 0.6 kcal/mol, activation energy 70.0 ± 0.6 kcal/mol

CNCC(N[CH3:3])[C:2](C)=[CH2:1]>>CNC[C@H]1N[CH2:3][CH2:1][C@@H:2]1C
broken C3–H4; formed C1–C3, C2–H4
reaction energy -17.7 ± 0.6 kcal/mol, activation energy 95.4 ± 0.8 kcal/mol

C=[C:1](C)[CH:2](CNC)[NH:3]C>>C=[CH:1]C.CNC/[CH:2]=[N:3]/C
broken C1–C2, N3–H4; formed C1–H4
reaction energy +17.5 ± 0.6 kcal/mol, activation energy 103.2 ± 0.6 kcal/mol

BrCS[CH:4]=[CH2:3].C[CH:1](O)/C=[N:2]\O>>C/[C:1](O)=C/[N:2](O)[CH:4](SCBr)[CH3:3]
broken C1–H5; formed N2–C4, H5–C3
reaction energy -16.8 ± 0.8 kcal/mol, activation energy 39.9 ± 0.8 kcal/mol

BrCS[CH:3]=[CH2:2].CC(O)/C=N\[OH:1]>>C[C@H](O)/C=N\[O:1][C@@H:3](SCBr)[CH3:2]
broken O1–H4; formed O1–C3, H4–C2
reaction energy -18.5 ± 0.8 kcal/mol, activation energy 42.8 ± 0.8 kcal/mol

BrCS[CH:4]=[CH2:3].C[CH:1](O)/C=[N:2]\O>>C/[C:1](O)=C\[N:2](O)[CH2:3][CH2:4]SCBr
broken C1–H5; formed N2–C3, H5–C4
reaction energy -12.7 ± 0.8 kcal/mol, activation energy 45.8 ± 0.8 kcal/mol

C/[C:1](C([NH2:2])=[O:3])=[C:4](\O)CC[OH:5]>>C[C@H:1](C(=[NH:2])[OH:3])[C@:4]1(O)CC[O:5]1
broken N2–H6, O5–H7; formed C1–H6, O3–H7, C4–O5
reaction energy +19.0 ± 0.7 kcal/mol, activation energy 64.2 ± 0.7 kcal/mol

C/[C:1](C(N)=O)=C(/CCO)[OH:2]>>C[CH:1](C(N)=O)C(CCO)=[O:2]
broken O2–H3; formed C1–H3
reaction energy -5.6 ± 0.7 kcal/mol, activation energy 65.7 ± 0.7 kcal/mol

C/[C:1](=C(\O)CCO)[C:2](=O)[NH2:3]>>C/[CH:1]=C(\O)CCO.O=[C:2]=[NH:3]
broken C1–C2, N3–H4; formed C1–H4
reaction energy +19.8 ± 0.7 kcal/mol, activation energy 69.5 ± 0.7 kcal/mol

C/C(C(N)=O)=[C:1](\[OH:2])[CH2:3]CO>>CC(C(N)=O)=[C:1]=[O:2].OC[CH3:3]
broken C1–C3, O2–H4; formed C3–H4
reaction energy +20.5 ± 0.7 kcal/mol, activation energy 88.1 ± 0.7 kcal/mol

C/C(C(N)=O)=C(\O)[CH2:1][CH2:2][OH:3]>>C/C(C(N)=O)=C(\O)[CH3:1].[CH2:2]=[O:3]
broken C1–C2, O3–H4; formed C1–H4
reaction energy +22.1 ± 0.7 kcal/mol, activation energy 93.1 ± 0.7 kcal/mol

CCO[SiH2:3]O.N[C:1]#[C:2]CNS>>CCO[SiH:3](O)/[C:2](CNS)=[CH:1]\N
broken Si3–H4; formed C1–H4, C2–Si3
reaction energy -53.2 ± 0.8 kcal/mol, activation energy 34.2 ± 0.8 kcal/mol

CCO[SiH2][OH:3].SNC[C:2]#C[NH2:1]>>CCO[SiH2][OH:3].SNC[CH:2]=C=[NH:1]
broken N1–H4, O3–H5; formed C2–H5, H4–O3
reaction energy -11.2 ± 0.8 kcal/mol, activation energy 42.0 ± 0.8 kcal/mol

CC[C:1](C)([CH3:2])[O:3]S>>CC[C:1](C)=[CH2:2].S[OH:3]
broken C1–O3, C2–H4; formed O3–H4
reaction energy +19.3 ± 0.5 kcal/mol, activation energy 57.4 ± 0.5 kcal/mol

CC[C:1](C)(C)[O:2][SH:3]>>CC[C:1](C)(C)[SH:3]=[O:2]
broken C1–O2; formed C1–S3
reaction energy +3.3 ± 0.5 kcal/mol, activation energy 57.9 ± 2.1 kcal/mol

C[CH2:1][C:2](C)(C)[O:3]S>>C[CH:1]=[C:2](C)C.S[OH:3]
broken C1–H4, C2–O3; formed O3–H4
reaction energy +18.3 ± 0.5 kcal/mol, activation energy 58.3 ± 0.5 kcal/mol

C[C:2](C)(C[CH3:1])[O:3]S>>C[C:2]1(C)C[CH2:1]1.S[OH:3]
broken C1–H4, C2–O3; formed C1–C2, O3–H4
reaction energy +25.7 ± 0.5 kcal/mol, activation energy 79.6 ± 0.5 kcal/mol

C[C:3](C)([CH2:2][CH3:1])[O:4]S>>C[C:3](C)([CH3:1])[CH2:2][O:4]S
broken C1–C2, C3–O4; formed C1–C3, C2–O4
reaction energy +2.7 ± 0.5 kcal/mol, activation energy 88.2 ± 0.5 kcal/mol

C[CH2:1][C:2](C)(OS)[CH3:3]>>C[C:2](OS)=[CH2:3].C[CH3:1]
broken C1–C2, C3–H4; formed C1–H4
reaction energy +25.9 ± 0.5 kcal/mol, activation energy 114.1 ± 0.5 kcal/mol